Calculated start, saddle point and product (gas phase, electronic energies; ±0.6 kcal/mol)

NOC1COCN1 → C1=NCOC1.NO

Reactant (Å):
N 0.929 2.176 0.651
O -0.020 1.417 -0.081
C -0.321 0.158 0.539
C 0.779 -0.873 0.323
O 0.418 -1.573 -0.861
C -0.811 -1.059 -1.330
N -1.414 -0.445 -0.151
H 1.780 1.622 0.704
H 0.570 2.250 1.602
H -0.548 0.340 1.593
H 0.833 -1.575 1.154
H 1.753 -0.401 0.186
H -0.630 -0.340 -2.135
H -1.420 -1.885 -1.694
H -2.125 0.235 -0.381

Transition state (Å), 48.1 kcal/mol above it:
N 0.260 2.915 0.024
O -0.077 1.563 0.054
C -0.260 -0.452 0.874
C 0.804 -1.444 0.557
O 0.605 -1.715 -0.819
C -0.682 -1.246 -1.186
N -1.155 -0.401 -0.093
H 1.237 2.984 -0.239
H 0.166 3.286 0.964
H -0.422 0.020 1.826
H 0.693 -2.351 1.163
H 1.802 -1.038 0.709
H -0.608 -0.672 -2.107
H -1.365 -2.086 -1.316
H -1.226 0.687 -0.295

Product (Å), at 0.3 kcal/mol:
N -1.737 2.074 -1.016
O -0.853 2.665 -0.051
C 0.943 -0.608 1.300
C 1.125 -2.030 0.864
O 0.617 -2.021 -0.455
C 0.153 -0.704 -0.747
N 0.409 0.127 0.416
H -1.632 2.663 -1.836
H -2.665 2.273 -0.659
H 1.227 -0.224 2.271
H 0.563 -2.724 1.496
H 2.176 -2.331 0.874
H 0.688 -0.302 -1.608
H -0.916 -0.709 -0.958
H -0.324 1.900 0.224

Changing bonds at start, saddle and product (Å; atoms numbered as listed): O2–C3 1.44, 2.18, 3.97; N7–H15 1.01, 1.11, 1.93; O2–H15 2.43, 1.49, 0.97


CO[C@]1(C)C(F)=CC[C@@H]1C → C=O.CC1=C(F)CCC1C (loss of formaldehyde)

Reactant (Å):
C -0.767 -1.410 -1.513
O -1.115 -1.154 -0.167
C -0.724 0.114 0.358
C -1.558 0.275 1.613
C -0.918 1.223 -0.637
F -2.162 1.573 -0.985
C 0.198 1.729 -1.150
C 1.392 1.032 -0.559
C 0.801 0.243 0.629
C 1.495 -1.069 0.942
H -1.333 -0.779 -2.202
H -1.017 -2.450 -1.698
H 0.299 -1.264 -1.703
H -2.616 0.250 1.364
H -1.343 -0.546 2.295
H -1.330 1.218 2.107
H 0.239 2.502 -1.901
H 1.860 0.371 -1.294
H 2.161 1.732 -0.230
H 0.884 0.892 1.503
H 1.024 -1.568 1.788
H 1.462 -1.753 0.097
H 2.541 -0.891 1.193

Transition state (Å), 47.1 kcal/mol above it:
C -0.510 -1.329 -1.648
O -0.959 -1.343 -0.433
C -0.710 0.394 0.598
C -1.597 0.020 1.728
C -1.062 1.186 -0.474
F -2.333 1.457 -0.795
C -0.032 1.229 -1.413
C 1.259 0.979 -0.660
C 0.797 0.449 0.726
C 1.473 -0.845 1.152
H -0.261 -0.078 -1.939
H -1.233 -1.533 -2.445
H 0.490 -1.753 -1.824
H -2.641 0.085 1.435
H -1.384 -1.002 2.035
H -1.422 0.682 2.579
H -0.077 1.826 -2.314
H 1.883 0.244 -1.169
H 1.840 1.896 -0.571
H 1.014 1.204 1.487
H 1.095 -1.184 2.116
H 1.295 -1.635 0.426
H 2.547 -0.686 1.252

Product (Å), at 4.7 kcal/mol:
C -1.206 -2.174 -1.080
O -0.772 -2.899 -0.219
C -0.610 0.549 0.385
C -1.614 0.113 1.393
C -0.835 0.935 -0.868
F -2.051 0.993 -1.446
C 0.363 1.377 -1.638
C 1.491 0.863 -0.727
C 0.869 0.678 0.676
C 1.463 -0.502 1.432
H 0.394 0.950 -2.641
H -2.203 -1.718 -1.010
H -0.624 -1.940 -1.985
H -2.626 0.199 1.002
H -1.442 -0.925 1.683
H -1.542 0.722 2.296
H 0.371 2.463 -1.744
H 1.819 -0.115 -1.083
H 2.358 1.519 -0.716
H 1.021 1.585 1.273
H 1.027 -0.598 2.427
H 1.282 -1.433 0.894
H 2.538 -0.374 1.549

Bond lengths, start to saddle to product (Å; atoms in order): C1–H11 1.09, 1.31, 3.84; O2–C3 1.43, 2.03, 3.50; C7–H11 3.12, 1.43, 1.09